Calculated reaction energies (gas phase, no zero-point energy; products apart; ±0.5 kcal/mol)

reactant: C[SiH2][CH:3]([O:2]C=[CH2:1])[CH3:4]
product: C([CH3:1])=[O:2].C[SiH2][CH:3]=[CH2:4]
bonds: broken O2–C3, C4–H5; formed C1–H5
reaction energy: 3.1 kcal/mol

reactant: C=C[O:1][CH:2](C)[SiH2:3]C
product: C=C[O:1][SiH:3](C)[CH2:2]C
bonds: broken O1–C2, Si3–H4; formed O1–Si3, C2–H4
reaction energy: -43.5 kcal/mol

reactant: C=C[O:1][CH:2]([SiH2]C)[CH3:3]
product: C=C[OH:1].C[SiH2][CH:2]=[CH2:3]
bonds: broken O1–C2, C3–H4; formed O1–H4
reaction energy: 12.4 kcal/mol

reactant: C[SiH2][CH:3](C)[O:2]C=[CH2:1]
product: C[SiH2][CH:3](C)[CH2:1]C=[O:2]
bonds: broken O2–C3; formed C1–C3
reaction energy: -19.2 kcal/mol

reactant: CC(O[CH:2]=[CH2:1])[SiH2:3]C
product: C[C@H]1O[C@H:2]([CH3:1])[SiH:3]1C
bonds: broken Si3–H4; formed C1–H4, C2–Si3
reaction energy: -4.5 kcal/mol

reactant: C[SiH2]C(C)[O:3][CH:2]=[CH2:1]
product: C[SiH2]C(C)[OH:3].[CH:1]#[CH:2]
bonds: broken C1–H4, C2–O3; formed O3–H4
reaction energy: 33.6 kcal/mol

* * *

reactant: CCC(C)(F)[N:1]1[CH2:2][O:3]1
product: CCC(C)(F)[NH:1][CH:2]=[O:3]
bonds: broken N1–O3, C2–H4; formed N1–H4
reaction energy: -65.1 kcal/mol

reactant: CC[C:1](N1CO1)([CH3:2])[F:3]
product: CC[C:1](N1CO1)=[CH2:2].[FH:3]
bonds: broken C1–F3, C2–H4; formed F3–H4
reaction energy: 20.3 kcal/mol

reactant: C[CH2:1][C:2](C)(N1CO1)[F:3]
product: C/[CH:1]=[C:2](\C)N1CO1.[FH:3]
bonds: broken C1–H4, C2–F3; formed F3–H4
reaction energy: 19.4 kcal/mol